Isomers by computed energy, kcal/mol (electronic energies, gas phase; best shapes found; ±0.5 kcal/mol)

C=C(Br)/C=C(\C)Cl  0.0
C=C(Cl)/C=C(/C)Br  0.4
CC1(Br)C=C(Cl)C1  4.5
C=C=CC(C)(Cl)Br  14.4